Isomers, calculated energies in kcal/mol (gas phase, no zero-point energy; best shapes found)

CCC(C)C1=NCCN1 < C=N/C(=N\C)C(C)CC < C=N/C(NC)=C(\C)CC < CCC(C)C1=NCN1C < C=N[C-]([NH+]=C)C(C)CC
0.0, 23.3 ± 0.7, 28.8 ± 0.7, 29.9 ± 0.7, 51.0 ± 0.7

CC(=N)C1(O)CN1 < CC(=O)C1(C)NN1 < C=C(O)C1(C)NN1 < C=C(O)[C-](C)[NH+]=N < C=C1OC1(C)NN < C[C@@]1(O)N2N[C@]21C < C[C@]1(O)N2N[C@]21C
0.0, 11.4 ± 0.5, 19.5 ± 0.5, 27.9 ± 0.5, 34.8 ± 0.5, 38.5 ± 0.5, 38.7 ± 0.5

CC1=CC(=C=S)OPO1 < C/C=c1\op[o+]\c1=C\[S-] < C/C=C1\OPOC1=C=S < CC1C(=S)C2=C1OPO2 < CCC1=C(C#[S+])O[P-]O1 < C=CC1=C([C]S)OPO1
0.0, 6.0 ± 2.1, 8.5 ± 0.6, 19.7 ± 0.6, 23.8 ± 2.2, 32.8 ± 0.6

C[C@@H]1SC(=S)CS[C@H]1Br < C[C@@H]1SC(S)=CS[C@H]1Br < C=CC(Br)SCC(=S)S < C/C(=C\Br)SC(S)C=S < CC1[SH+]C([S-])=CSC1Br
0.0, 4.1 ± 0.6, 20.9 ± 0.6, 27.6 ± 0.6, 40.6 ± 0.6